Computed reactant, transition state and product (electronic energies, gas phase; machine-learned potential, ±0.6 kcal/mol)

CSC#CON(C)C(C)C → CSC(=C=O)N(C)C(C)C ([1,3] shift of a group)

Start (Å)
C -1.81 -0.05 4.47
S -2.84 -0.68 3.13
C -1.73 -0.69 1.86
C -0.98 -0.73 0.92
O -0.17 -0.84 -0.09
N -0.23 0.40 -0.92
C -1.27 0.13 -1.90
C 1.12 0.53 -1.49
C 2.09 0.91 -0.39
C 1.61 -0.67 -2.29
H -1.45 0.95 4.24
H -0.97 -0.72 4.65
H -2.44 -0.01 5.36
H -1.10 -0.79 -2.46
H -2.22 0.07 -1.39
H -1.29 0.98 -2.59
H 1.01 1.39 -2.17
H 3.05 1.18 -0.81
H 2.23 0.07 0.29
H 1.70 1.75 0.18
H 2.61 -0.47 -2.66
H 1.65 -1.55 -1.65
H 0.98 -0.89 -3.14

Saddle point (Å), 11.4 kcal/mol above the start
C -1.69 -0.20 4.78
S -2.56 -0.77 3.30
C -1.38 -0.76 2.15
C -0.81 -0.96 1.06
O -0.20 -1.08 0.02
N -0.31 0.60 -1.08
C -1.32 0.15 -2.00
C 1.03 0.67 -1.63
C 2.01 1.00 -0.52
C 1.50 -0.54 -2.44
H -1.30 0.80 4.61
H -0.88 -0.89 5.01
H -2.41 -0.19 5.58
H -1.09 -0.81 -2.47
H -2.27 0.08 -1.49
H -1.41 0.90 -2.80
H 0.98 1.54 -2.31
H 2.99 1.23 -0.92
H 2.10 0.15 0.16
H 1.66 1.85 0.06
H 2.53 -0.38 -2.77
H 1.47 -1.43 -1.83
H 0.89 -0.70 -3.33

Product (Å), -60.2 kcal/mol from the start
C -0.97 0.01 3.02
S -2.01 -0.75 1.76
C -0.92 -0.78 0.38
C -0.51 -2.02 0.11
O -0.12 -3.09 -0.10
N -0.68 0.36 -0.42
C -1.61 0.50 -1.53
C 0.72 0.67 -0.76
C 1.53 0.90 0.50
C 1.40 -0.35 -1.67
H -0.63 0.98 2.68
H -0.13 -0.63 3.26
H -1.59 0.14 3.91
H -1.48 -0.25 -2.31
H -2.62 0.42 -1.14
H -1.49 1.49 -1.97
H 0.66 1.62 -1.30
H 2.55 1.19 0.25
H 1.59 -0.02 1.10
H 1.09 1.68 1.11
H 2.36 0.04 -2.02
H 1.60 -1.28 -1.15
H 0.79 -0.57 -2.55

Changing bonds at start, saddle and product (Å; atoms numbered as listed): O5-N6 1.49, 2.02, 3.51; C3-N6 3.35, 3.67, 1.42


CC1(N)O/C1=N/CCl → CC1(N)C(=O)N1CCl ([1,3] shift of a group)

Start (Å)
C -0.16 0.14 1.88
C -0.68 -0.15 0.51
N -1.21 -1.40 0.32
O -1.53 1.12 -0.08
C -0.38 0.72 -0.60
N 0.32 1.10 -1.56
C 1.55 0.48 -1.89
Cl 2.06 -0.93 -0.86
H 0.75 -0.44 2.04
H 0.07 1.19 1.99
H -0.89 -0.15 2.63
H -1.55 -1.59 -0.61
H -1.83 -1.71 1.04
H 1.51 0.08 -2.90
H 2.36 1.19 -1.81

Saddle point (Å), 11.9 kcal/mol above the start
C -0.29 0.08 1.83
C -0.69 -0.05 0.40
N -0.88 -1.26 -0.11
O -1.67 1.88 -0.76
C -0.77 1.13 -0.49
N 0.57 1.18 -0.66
C 1.30 0.27 -1.43
Cl 2.44 -0.76 -0.41
H 0.48 -0.65 2.07
H 0.08 1.07 2.03
H -1.17 -0.12 2.45
H -1.28 -1.38 -1.02
H -0.43 -2.06 0.31
H 0.72 -0.47 -1.98
H 1.98 0.78 -2.11

Product (Å), 2.6 kcal/mol from the start
C -0.32 0.18 1.92
C -0.53 0.01 0.45
N -1.02 -1.25 0.07
O -1.48 1.73 -1.22
C -0.74 1.10 -0.52
N 0.57 0.75 -0.39
C 1.31 0.17 -1.48
Cl 2.68 -0.79 -0.84
H 0.38 -0.57 2.28
H 0.08 1.17 2.13
H -1.27 0.05 2.44
H -1.30 -1.34 -0.89
H -0.42 -2.01 0.35
H 0.72 -0.51 -2.08
H 1.72 0.96 -2.10

Bond lengths, start to saddle to product (Å; atoms in order): C2-O4 1.64, 2.45, 2.57; C2-N6 2.62, 2.06, 1.57


CO/C(Cl)=C(/S)NO → CO/C(Cl)=C(/[S-])[NH2+]O ([1,3] hydrogen shift)

Start (Å)
C -0.02 1.26 1.93
O -0.03 1.41 0.51
C 0.82 0.57 -0.13
Cl 2.51 0.88 0.10
C 0.38 -0.39 -0.95
S 1.46 -1.49 -1.79
N -1.01 -0.53 -1.20
O -1.49 -1.70 -0.52
H -0.71 2.01 2.31
H 0.98 1.44 2.33
H -0.36 0.26 2.21
H 0.65 -1.61 -2.85
H -1.48 0.23 -0.74
H -1.81 -2.26 -1.23

Saddle point (Å), 31.5 kcal/mol above the start
C -0.08 1.06 1.96
O 0.01 1.28 0.55
C 0.93 0.51 -0.08
Cl 2.58 0.74 0.35
C 0.57 -0.33 -1.06
S 1.34 -1.35 -2.22
N -0.84 -0.49 -1.41
O -1.52 -1.39 -0.54
H -0.88 1.71 2.31
H 0.85 1.32 2.45
H -0.33 0.02 2.16
H -0.30 -1.10 -2.44
H -1.39 0.36 -1.36
H -1.06 -2.22 -0.70

Product (Å), 11.6 kcal/mol from the start
C -0.09 1.38 1.82
O -0.05 1.25 0.39
C 0.92 0.39 -0.06
Cl 2.54 0.73 0.35
C 0.61 -0.62 -0.91
S 1.46 -1.81 -1.75
N -0.87 -0.66 -1.18
O -1.36 -1.97 -1.17
H -0.87 2.10 2.03
H 0.86 1.74 2.20
H -0.33 0.42 2.27
H -1.04 -0.27 -2.11
H -1.38 -0.12 -0.47
H -0.51 -2.45 -1.45

Changing bonds at start, saddle and product (Å; atoms numbered as listed): S6-H12 1.34, 1.68, 2.96; N7-H12 2.58, 1.31, 1.02